[1,2] hydrogen shift, calculated barrier and reaction energy (electronic energies, gas phase; closed-shell steps only)

(barrier, reaction energy; eV)
C=C1C=NCCC1=O>>C=C1[CH-][NH+]=CCC1=O  2.91 ± 0.03  1.11 ± 0.02
Cc1c[nH]sc1=O>>Cc1cn[sH+]c1[O-]  2.49 ± 0.02  1.46 ± 0.02
CCC1=N[C@@H](C)O[C@@H]1CO>>CC[C-]1[NH+]=C(C)OC1CO  3.42 ± 0.03  2.09 ± 0.03
[NH2+]=NC(Br)=C=C[O-]>>N/N=C(/Br)C=C=O  0.23 ± 0.09  -2.65 ± 0.09
OC#CPO>>O[C]/C=P\O  1.90 ± 0.02  0.29 ± 0.02
CCC1[BH2-][SH+]N1C>>CCC1[BH2-]S[NH+]1C  1.59 ± 0.02  -0.33 ± 0.02
Cc1c[nH]sc1=O>>CC1=C([O-])[S+]=NC1  2.44 ± 0.02  1.90 ± 0.09
OCCc1c[nH]c2ccccc12>>OCCC1=[C-][NH2+]c2ccccc21  3.91 ± 0.04  3.06 ± 0.04
CCC1=C(C)CN=C1>>CCC1=C(C)CN[C]1  3.51 ± 0.02  1.47 ± 0.02
CC1=C=NC(C)=NN1>>CC1=C=NC(C)=[NH+][N-]1  2.53 ± 0.03  0.23 ± 0.09